Loss of methanol, calculated (gas phase, electronic energies; products apart; closed-shell steps only; machine-learned potential)

(reaction energy, barrier; kcal/mol)
- COCC1(OC)BN1 → CO.COCC1=NB1: 16.3 ± 0.6, 51.9 ± 0.6
- COCNC(=S)NC(C)(C)C → C=NC(=S)NC(C)(C)C.CO: 20.5 ± 0.8, 50.3 ± 0.8
- COC(=O)NC(=S)NC#N → CO.N#CNC(=S)N=C=O: 33.4 ± 0.7, 59.2 ± 0.7
- CC[C@@](S)(OC)[C@@H](Cl)Br → C/C=C(/S)C(Cl)Br.CO: 18.7 ± 0.6, 68.7 ± 0.6
- COC(O)/C=C(\C)O → C/C(O)=C\C=O.CO: 8.1 ± 0.3, 43.9 ± 0.3
- CO[C@@H]1O[C@@H](O)S/C1=C/S → CO.OC1OC=C(C=S)S1: 14.4 ± 0.7, 34.1 ± 0.7